Computed reactions, easiest found (gas phase, no zero-point energy; relative to separate molecules; products apart, ions in contact; machine-learned potential)

Reactions of N#COC(=S)Br.N=C1C=NC=N1
  N#COC([S-])(Br)/[NH+]=C1/C=NC=N1   barrier 92 ± 4 kJ/mol, energy change +42 ± 9 kJ/mol  (addition)
  N#CO[C@@]1(Br)SN2C=N[C@@H]1C2=N   barrier 122 ± 4 kJ/mol, energy change -6 ± 4 kJ/mol  ([4+2] cycloaddition)
  N#CO[C@@]1(Br)SN2C=N[C@H]1C2=N   barrier 124 ± 4 kJ/mol, energy change -5 ± 4 kJ/mol  ([4+2] cycloaddition)
  N=C1C2N=CN1C(OC(=S)Br)=N2   barrier 130 ± 4 kJ/mol, energy change -10 ± 4 kJ/mol  ([4+2] cycloaddition)
  N#CO[C@@]1(Br)NC2=N[C@@H](N=C2)S1   barrier 182 ± 4 kJ/mol, energy change +109 ± 4 kJ/mol  ([4+2] cycloaddition)

---

Reactions of C=CN[C@@]1(OC)OC[C@@H]1O
  C=C/N=C(/OC)C(O)CO   barrier 211 ± 3 kJ/mol, energy change -39 ± 3 kJ/mol
  C=CNC(=O)OC.C=CO   barrier 236 ± 3 kJ/mol, energy change -77 ± 3 kJ/mol  (retro-[2+2] cycloaddition)
  C/C=N/[C@@]1(OC)OC[C@@H]1O   barrier 291 ± 3 kJ/mol, energy change -15 ± 3 kJ/mol  ([1,3] hydrogen shift)
  C[CH-]/[NH+]=C(\OC)OCC=O   barrier 296 ± 3 kJ/mol, energy change +146 ± 3 kJ/mol
  C=CNC(C=O)(OC)OC   barrier 366 ± 3 kJ/mol, energy change +2 ± 3 kJ/mol
  C=CN/C(OC)=C(\O)CO   barrier 378 ± 3 kJ/mol, energy change +3 ± 3 kJ/mol

---

Reactions of C=C[C@@H](O)[C@@](C)(N)Cl
  C=CC(O)C(C)=N.Cl   barrier 111 ± 2 kJ/mol, energy change +69 ± 2 kJ/mol  (loss of hydrogen chloride)

---

Reactions of CN=C1CC1.O=C1C(=O)N1P
  C=NC1(OC2C(=O)N2P)CC1   barrier 182 ± 3 kJ/mol, energy change -64 ± 3 kJ/mol  (addition)

---

Reactions of [O-]CCCC(Cl)c1ccco1
  OCCC[C-](Cl)c1ccco1   barrier 31 ± 3 kJ/mol, energy change +9 ± 3 kJ/mol  ([1,5] hydrogen shift)
  OCC/C=C/c1ccco1.[Cl-]   barrier 64 ± 3 kJ/mol, energy change -179 ± 3 kJ/mol  (loss of chloride)
  OCC/C=C\c1ccco1.[Cl-]   barrier 107 ± 3 kJ/mol, energy change -135 ± 3 kJ/mol  (loss of chloride)
  OC[CH-]CC(Cl)c1ccco1   barrier 185 ± 3 kJ/mol, energy change +115 ± 3 kJ/mol  ([1,3] hydrogen shift)
  C=C.C=O.Cl[CH-]c1ccco1   barrier 241 ± 3 kJ/mol, energy change +190 ± 3 kJ/mol
  O[CH-]CCC(Cl)c1ccco1   barrier 275 ± 3 kJ/mol, energy change +158 ± 3 kJ/mol  ([1,2] hydrogen shift)

---

Reactions of C[C@@H]1C=C[C@](C)(Cl)C1
  CC1=CC(C)C=C1.Cl   barrier 166 ± 2 kJ/mol, energy change +66 ± 2 kJ/mol  (loss of hydrogen chloride)
  C=C1C=CC(C)C1.Cl   barrier 166 ± 3 kJ/mol, energy change +74 ± 2 kJ/mol  (loss of hydrogen chloride)
  C.CC1=CC=C(Cl)C1   barrier 330 ± 2 kJ/mol, energy change +75 ± 2 kJ/mol  (loss of methane)
  C[C@@H]1C[C@H]2C[C@@]2(Cl)C1   barrier 366 ± 2 kJ/mol, energy change +40 ± 2 kJ/mol
  C[C@@H]1[C@@H]2C[C@](C)(Cl)[C@H]12   barrier 379 ± 2 kJ/mol, energy change +122 ± 2 kJ/mol